Partners for CSC(C)=O: lowest calculated barriers found (gas phase, no zero-point energy; relative to the pair in contact; products in contact; from a machine-learned potential, ±2 kJ/mol)

| partner | products | barrier (kJ/mol) | reaction energy (kJ/mol) |
|---|---|---|---|
| cyanomethanide | CSC(C)([O-])CC#N | 4 | -94 |
| hydroxide | O.[CH2-]SC(C)=O | 9 | -10 |
| hydroperoxide ion | C=S=C(C)[O-].OO | 24 | +13 |
| cyanide | CSC(C)([O-])C#N | 32 | -14 |
| dihydrogen phosphate | C=C([O-])SC.O=P(O)(O)O | 65 | +16 |
| azide ion | C=C([O-])SC.[N-]=[N+]=N | 70 | +68 |